Calculated relative energies of isomers, kcal/mol (electronic energies, gas phase; best shapes found; machine-learned potential, ±0.6 kcal/mol)

| isomer | energy |
|---|---|
| CC(=O)O/N=C/C(F)F | 0.0 |
| CC(=O)ONC=C(F)F | 13.8 |
| C=C(O)O/N=C/C(F)F | 23.0 |

| isomer | energy |
|---|---|
| CC#CCC(=O)OC=N | 0.0 |
| C=NOC(=O)CC#CC | 36.6 |
| CC1=C=CC(=O)ONC1 | 43.3 |
| C=NO/C(O)=C\C#CC | 51.9 |
| C=C=C1CC1(O)ON=C | 77.7 |